Easiest reactions found, calculated (electronic energies, gas phase; relative to separate molecules; machine-learned potential)

{
  "reactant": "C#N.CSC(C)=N",
  "reactions_kcal_mol": [
    {
      "product": "C=C(NC=N)SC",
      "barrier": 36.1,
      "reaction_energy": -4.0,
      "error": 0.5,
      "type": "addition"
    },
    {
      "product": "CS/C(C)=N/C=N",
      "barrier": 55.2,
      "reaction_energy": -9.1,
      "error": 0.5,
      "type": "addition"
    }
  ]
}

---

{
  "reactant": "C=COC.CC(=N)C(=O)O",
  "reactions_kcal_mol": [
    {
      "product": "COC(C)OC(=O)C(C)=N",
      "barrier": 26.0,
      "reaction_energy": -20.2,
      "error": 0.7,
      "type": "addition"
    },
    {
      "product": "C=C(NC(C)OC)C(=O)O",
      "barrier": 37.1,
      "reaction_energy": -16.2,
      "error": 0.7,
      "type": "addition"
    },
    {
      "product": "COCCOC(=O)C(C)=N",
      "barrier": 46.8,
      "reaction_energy": -9.5,
      "error": 0.7,
      "type": "addition"
    }
  ]
}

---

{
  "reactant": "CC#CN1NSS1",
  "reactions_kcal_mol": [
    {
      "product": "CC#C/N=[NH+]/S[S-]",
      "barrier": 10.2,
      "reaction_energy": -24.8,
      "error": 2.1,
      "type": "ring opening"
    },
    {
      "product": "CC#CN([S-])[NH+]=S",
      "barrier": 17.4,
      "reaction_energy": -9.5,
      "error": 2.1,
      "type": "ring opening"
    },
    {
      "product": "CC#C[N+](=N)S[S-]",
      "barrier": 21.4,
      "reaction_energy": -25.6,
      "error": 2.1,
      "type": "ring opening"
    }
  ]
}

---

{
  "reactant": "CC(=N)C(=O)O.O=CO",
  "reactions_kcal_mol": [
    {
      "product": "CC(N)(OC=O)C(=O)O",
      "barrier": 9.5,
      "reaction_energy": -12.0,
      "error": 0.6,
      "type": "addition"
    },
    {
      "product": "CC(=N)C(=O)OC(O)O",
      "barrier": 12.7,
      "reaction_energy": -0.2,
      "error": 0.6,
      "type": "addition"
    },
    {
      "product": "C=C(NC(O)O)C(=O)O",
      "barrier": 35.4,
      "reaction_energy": -0.8,
      "error": 0.7,
      "type": "addition"
    },
    {
      "product": "C/C(=N\\C(O)O)C(=O)O",
      "barrier": 42.3,
      "reaction_energy": 3.2,
      "error": 0.6,
      "type": "addition"
    }
  ]
}

---

{
  "reactant": "C=C(CC)C(CCl)/N=C/O",
  "reactions_kcal_mol": [
    {
      "product": "C=C(CC)C(CCl)NC=O",
      "barrier": 37.6,
      "reaction_energy": -11.0,
      "error": 0.7,
      "type": "[1,3] hydrogen shift"
    }
  ]
}

---

{
  "reactant": "C=P.CC(=N)OC(F)(F)F",
  "reactions_kcal_mol": [
    {
      "product": "C=C(NPC)OC(F)(F)F",
      "barrier": 23.4,
      "reaction_energy": -23.2,
      "error": 0.7,
      "type": "addition"
    },
    {
      "product": "C=C(NCP)OC(F)(F)F",
      "barrier": 31.3,
      "reaction_energy": -7.0,
      "error": 0.7,
      "type": "addition"
    },
    {
      "product": "CP/N=C(/C)OC(F)(F)F",
      "barrier": 33.7,
      "reaction_energy": -30.8,
      "error": 0.7,
      "type": "addition"
    },
    {
      "product": "C=PNC(C)OC(F)(F)F",
      "barrier": 39.1,
      "reaction_energy": -27.0,
      "error": 2.1,
      "type": "addition"
    },
    {
      "product": "FC(F)(F)OC1CCPN1",
      "barrier": 69.2,
      "reaction_energy": -41.5,
      "error": 0.7
    }
  ]
}